Computed reactions and barriers (gas phase, no zero-point energy; reactants and products apart; closed-shell steps only; from a machine-learned potential)

reactant: C/[C:1](CN)=[CH:2]/N.S=C1S[N:3]=C1[SH:4]
product: C[C@@H:1](CN)[C@H:2](N)[N:3]1SC(=S)C1=[S:4]
bonds: broken S4–H5; formed C1–H5, C2–N3
barrier: 0.6 ± 0.9 kcal/mol
reaction energy: -31.1 ± 0.8 kcal/mol

---

reactant: CC(C)(/C(=N/S)S[NH2:3])[C:2](C)=[CH2:1]
product: CC1(C)/C(=N/S)S[NH:3][C:2]1(C)[CH3:1]
bonds: broken N3–H4; formed C1–H4, C2–N3
barrier: 63.3 ± 0.8 kcal/mol
reaction energy: -21.3 ± 0.8 kcal/mol

reactant: C[C:2](=[CH2:1])[C:3](C)(C)/C(SN)=[N:4]/S
product: C[C:2]#[CH:1].C[C:3](C)=C(SN)[NH:4]S
bonds: broken C1–H5, C2–C3; formed N4–H5
barrier: 74.3 ± 0.8 kcal/mol
reaction energy: +41.5 ± 0.8 kcal/mol

reactant: CC(C)(/C(=N/S)S[NH2:3])[C:2](C)=[CH2:1]
product: CC1(C)/C(=N/S)S[NH:3][CH2:1][CH:2]1C
bonds: broken N3–H4; formed C1–N3, C2–H4
barrier: 80.8 ± 0.8 kcal/mol
reaction energy: -15.5 ± 0.8 kcal/mol

---

reactant: C=C[C:1](C=[C:3]=O)(N(C)[CH3:4])[Cl:2]
product: C=C/[C:1](=C/[CH:3]=O)N(C)[CH2:4][Cl:2]
bonds: broken C1–Cl2, C4–H5; formed Cl2–C4, C3–H5
barrier: 44.2 ± 0.7 kcal/mol
reaction energy: -6.5 ± 0.7 kcal/mol

reactant: CN(C)[C:2](Cl)(C=[CH2:1])[CH:3]=C=[O:4]
product: CN(C)/[C:2](Cl)=C\[CH2:1][O:4]C#[CH:3]
bonds: broken C2–C3; formed C1–O4
barrier: 59.8 ± 0.7 kcal/mol
reaction energy: +39.5 ± 0.7 kcal/mol

---

reactant: C#C[C:1](O[CH2:3]C(C)=[O:4])=[O:2]
product: C#C[C:1]1([OH:2])O[CH:3]=C(C)[O:4]1
bonds: broken C3–H5; formed C1–O4, O2–H5
barrier: 50.3 ± 0.4 kcal/mol
reaction energy: +18.8 ± 0.4 kcal/mol

reactant: C#C[C:1](OCC([CH3:3])=[O:4])=[O:2]
product: C#C[C:1]1([OH:2])OCC(=[CH2:3])[O:4]1
bonds: broken C3–H5; formed C1–O4, O2–H5
barrier: 59.4 ± 0.4 kcal/mol
reaction energy: +19.0 ± 0.4 kcal/mol

reactant: O=C(COC(C#[CH:1])=[O:2])[CH3:3]
product: O=C1COC([OH:2])=C=[CH:1][CH2:3]1
bonds: broken C3–H4; formed C1–C3, O2–H4
barrier: 98.2 ± 0.4 kcal/mol
reaction energy: +17.0 ± 0.4 kcal/mol

---

reactant: C=NCC/C(C=[O:1])=N/[CH3:2]
product: C=NCC/C(=C/[OH:1])N=[CH2:2]
bonds: broken C2–H3; formed O1–H3
barrier: 36.5 ± 0.6 kcal/mol
reaction energy: -0.1 ± 0.6 kcal/mol

reactant: C/[N:4]=[C:3](\C=O)C[CH2:2]N=[CH2:1]
product: C[NH:4][C:3]1(C=O)C[CH:2]=N[CH2:1]1
bonds: broken C2–H5; formed C1–C3, N4–H5
barrier: 47.9 ± 0.6 kcal/mol
reaction energy: -18.6 ± 0.6 kcal/mol

---

reactant: F[C@@H]1[C@H](Br)[C:2]1=[O:1].N=C1C[CH:3]1C=[O:4]
product: N=C1C/[C:3]1=C/[O:4][C@@:2]1([OH:1])[C@@H](Br)[C@H]1F
bonds: broken C3–H5; formed O1–H5, C2–O4
barrier: 24.2 ± 0.8 kcal/mol
reaction energy: -17.1 ± 0.8 kcal/mol